Isomers, calculated energies in kJ/mol (gas phase, no zero-point energy; best shapes found; machine-learned potential)

NCc1ncccn1  0
N/C=C1\N=CC=CN1  92 ± 2
C=C1N=CC(N)C=N1  119 ± 2
C1=CNC2(CN2)N=C1  153 ± 2
C1=NC2(CN2)N=CC1  168 ± 2

BrC#C[C@H]1S[C@@H]1CBr  0
S/C(C#CBr)=C\CBr  2 ± 2
C=CSC=C=C(Br)Br  11 ± 2
SC(C#CBr)/C=C/Br  32 ± 2
BrCC1C=C=C(Br)S1  79 ± 9
BrC#C[CH-]/[S+]=C\CBr  126 ± 2